[1,2] hydrogen shift: 12 computed examples (gas phase, no zero-point energy; closed-shell steps only; from a machine-learned potential, ±0.6 kcal/mol)

barrier, reaction energy in kcal/mol
CN1CNCCC1O → [CH2-][NH+]1CNCCC1O: 84.3, 56.8
C[SiH2]C1(C)C=NCC1 → C[SiH2]C1(C)C=[NH+][CH-]C1: 75.2, 37.2
CC/C(C)=C/N=C/OC → CCC(C)[C]/N=C\OC: 70.0, 43.9
C=NC(CC)N=C → C=N[C-](CC)[NH+]=C: 68.2, 18.6
COCC(NO)=C1CCC1 → COCC([NH2+][O-])=C1CCC1: 49.6, 20.6
CB1NCC([BH2-]Br)=[O+]1 → CB1NCC(BBr)O1: 1.1, -15.8
CC1(F)N=CNO1 → CC1(F)N=C[N-][OH+]1: 53.2, 33.6
C=CC(=O)C(=O)C/N=C/C → C=CC(=O)/C([O-])=C/[NH+]=C/C: 62.7, 8.6
CNCPC(Cl)C(C)C → C[NH2+][CH-]PC(Cl)C(C)C: 74.0, 44.8
CC1/C(=N/O)C=CC1(Br)Br → CC1/C(=[NH+]/[O-])C=CC1(Br)Br: 56.9, 11.8
C=C(C)CC(CC)NO → C=C(C)CC(CC)[NH2+][O-]: 48.8, 15.4
CCC1(F)CCC=N1 → CCC1(F)CC[C]N1: 79.1, 33.0